Lowest calculated barriers found (electronic energies, gas phase; reactants and products apart; closed-shell steps only)

product, barrier, reaction energy (kcal/mol)

CCN1BOC(C)(C)C1=N
C=C(C)C(=N)N(BO)CC	73.2 ± 0.7	+17.7 ± 0.7
C.C=C1OBN(CC)C1=N	84.8 ± 2.1	+23.1 ± 0.7  (loss of methane)
CCNBOC(C)(C)C#N	88.3 ± 0.7	+13.2 ± 0.7
C=C.CC1(C)OBNC1=N	94.7 ± 0.7	+23.9 ± 0.7  (loss of ethylene)
CCNC1=NBOC1(C)C	97.6 ± 0.7	+9.5 ± 0.7  ([1,3] shift of a group)
C/C=N/C1NBOC1(C)C	102.7 ± 0.8	+12.5 ± 0.7
CCN(BOC(C)C)C#N	104.8 ± 0.7	+17.2 ± 0.7


C=C(Cl)C(=O)O.OC/C=C/CF
O=C(O)[C@H](Cl)C[C@H](/C=C\O)CF	30.6 ± 0.8	-28.0 ± 0.8  (addition)
C=C(Cl)C(O)(O)OC/C=C/CF	38.8 ± 0.8	-0.2 ± 0.8  (addition)
C=C(Cl)C(O)(O)C(/C=C\O)CF	40.9 ± 0.8	-6.4 ± 0.8  (addition)


O=C1OC1(F)CCl
O=C(F)CCl.[C-]#[O+]	19.4 ± 0.5	-28.1 ± 0.5  (retro-[2+1] cycloaddition)
O=C1OCC1(F)Cl	51.2 ± 0.5	-12.3 ± 0.5
O=C(O)/C(F)=C\Cl	51.5 ± 0.5	-19.7 ± 0.5


[CH2+]C=C1CCCC1
C=CC1C[CH+]CC1	40.5 ± 0.3	+22.2 ± 0.3  (hydrogen shift)
C[CH+]C1=CCCC1	47.0 ± 0.3	-2.6 ± 0.3  ([1,4] hydrogen shift)
C=CC(=C)C[CH+]C	51.9 ± 0.3	+26.4 ± 0.3


CO[C@]1(C)C[C@@H]1CS
C/C=C(/C)OC.C=S	49.4 ± 0.6	+20.0 ± 0.6
COC(C)(C)/C=C/S	76.4 ± 2.1	-7.0 ± 0.6
C=C1CC1CS.CO	81.5 ± 0.6	+30.6 ± 0.6  (loss of methanol)


C=C=C1C(=O)NCC1(C)C
C#CC1=C(O)NCC1(C)C	50.8 ± 0.8	+20.1 ± 0.7  ([1,5] hydrogen shift)
C=C=C1C(O)=NCC1(C)C	51.5 ± 0.7	+10.6 ± 0.7  ([1,3] hydrogen shift)
CC1(C)CNc2occc21	69.7 ± 0.7	+3.1 ± 0.7
C=CC1=C([O-])[NH+]=CC1(C)C	79.4 ± 0.7	+17.0 ± 0.7  ([1,4] hydrogen shift)
C=C=C=C(O)NCC(=C)C	92.9 ± 0.7	+50.1 ± 0.7
C=C=CC(C)(C)CN=C=O	93.7 ± 0.7	+11.9 ± 0.7
C=C=C(C=O)C(C)(C)C=N	96.3 ± 0.7	+30.3 ± 0.7
C=C=C(C(=O)N=C)C(C)C	114.3 ± 0.7	+26.6 ± 0.7